Hydrogen shift, calculated reaction energy (gas phase, electronic energies; closed-shell steps only)

(reaction energy; kJ/mol)
CCC1=C(F)CCN1 | CCC1=[NH+][CH-]CC1F | 106 ± 2
CC1=C2OC[C@@H]1O[C@@H]2F | C[C@@H]1C2=[O+][CH-][C@@H]1O[C@@H]2F | -14 ± 9
C=C1NC=CC1CF | C=C1[NH2+]C=C[C-]1CF | 185 ± 2
C=NC1=C2NC2CC1 | C=NC1=C2[NH2+]C2C[CH-]1 | 20 ± 2
CC1=C(N)C=CNC1 | CC1=C(N)CC=[NH+][CH-]1 | 94 ± 2
CN1C=CNC(=S)C1N | CN1CC=[NH+]C([S-])=C1N | 98 ± 3
C1CP2CNC1CO2 | [CH-]1OP2CCC1[NH2+]C2 | 298 ± 2
CCOC1CNC=C=C1OC | CCOC1=C(OC)[C-]=C[NH2+]C1 | 137 ± 3
ClC1=COPC1 | ClC1C=[O+][P-]C1 | 111 ± 9
CC/C=C1/NC[SiH2]1 | CC/C=C1/[NH2+]C[SiH-]1 | 146 ± 2
CC1=C(S)N(C)C=NC1 | CC1=C(S)[NH+](C)C=N[CH-]1 | 157 ± 3
Cc1[nH]c(=O)nc(Cl)c1C | Cc1nc(O)nc(Cl)c1C | -11 ± 3